Lowest calculated barriers found (electronic energies, gas phase; products apart; closed-shell steps only)

reaction, reaction energy, barrier (kcal/mol)
C=C1OCCC1(C)ON>>CC1=C(C)OCC1.N=O,+25.2 ± 2.1,43.7 ± 0.6
C=C=C=CC(C)[SiH2]OC>>CC#C[C@H]1[C@@H](C)[Si@H]1OC,+0.6 ± 0.7,55.4 ± 0.6
C=C=C=CC(C)[SiH2]OC>>CC#C/C=C(/C)[SiH2]OC,-14.1 ± 0.6,59.6 ± 0.6
C=C=C=CC(C)[SiH2]OC>>CC#C/C=C(\C)[SiH2]OC,-15.1 ± 0.6,62.7 ± 0.6
C=C=C=CC(C)[SiH2]OC>>CO[Si@H]1CC#CC[C@@H]1C,-8.4 ± 0.7,66.3 ± 0.6
C=C=C=CC(C)[SiH2]OC>>CC#C[C@H]1C[C@@H]1[SiH2]OC,-5.3 ± 0.6,77.7 ± 0.6
CCCOCC(=N)F>>CCCOCC#N.F,+5.5 ± 0.6,52.8 ± 0.6
CCCOCC(=N)F>>C=C(N)F.CCC=O,+11.4 ± 0.6,57.9 ± 0.6
CCCOCC(=N)F>>CCCOC=C=N.F,+34.5 ± 0.6,67.9 ± 0.6
CCCOCC(=N)F>>CCCO/C=C(/N)F,+13.2 ± 0.6,73.5 ± 0.6
CCCOCC(=N)F>>C=CC.N=C(F)CO,+14.4 ± 0.6,73.9 ± 0.6
CCCOCC(=N)F>>CCCOC/N=C/F,+7.3 ± 0.6,93.5 ± 2.1
CCCOCC(=N)F>>CCCOC.N#CF,+37.3 ± 0.6,119.9 ± 0.6
C/C=C/C(N)/C(O)=N\C>>C/C=C/C(N)C(=O)NC,-15.9 ± 0.6,32.8 ± 0.6
CC1=C2CO[C@H]2[C@@H]1F>>C/C(=C\F)C1=COC1,-32.0 ± 0.6,16.9 ± 0.6
CC1=C2CO[C@H]2[C@@H]1F>>CC1=C(CO)C=C1F,-2.9 ± 0.6,63.2 ± 0.6
C[C@H]1C[C@H](C)[C@](C)(S)[C@]1(C)Cl>>CC1=C(C)[C@@](C)(S)[C@@H](C)C1.Cl,+8.7 ± 0.8,37.6 ± 0.8
C[C@H]1C[C@H](C)[C@](C)(S)[C@]1(C)Cl>>C=C1[C@@H](C)C[C@H](C)[C@@]1(C)Cl.S,+15.2 ± 0.8,61.6 ± 0.9
C[C@H]1C[C@H](C)[C@](C)(S)[C@]1(C)Cl>>CC(=S)[C@@H](C)C[C@H](C)[C@@H](C)Cl,+9.4 ± 0.8,72.2 ± 0.8
C[C@H]1C[C@H](C)[C@](C)(S)[C@]1(C)Cl>>CC1=C(C)[C@@H](C)C[C@H](C)S1.Cl,+8.7 ± 0.8,78.9 ± 2.2
C[C@H]1C[C@H](C)[C@](C)(S)[C@]1(C)Cl>>C=C(Cl)[C@@H](C)C[C@H](C)[C@H](C)S,+15.6 ± 0.8,105.7 ± 0.8